Calculated relative energies of isomers, kcal/mol (gas phase, no zero-point energy; best shapes found)

isomer,energy
ClC1=NC(Cl)CS1,0
ClC1=NCC(Cl)S1,1 ± 1
S=C(Cl)/N=C\CCl,19 ± 1
Cl[C-]1NC=C[S+]1Cl,21 ± 1
ClSC1=NCC1Cl,32 ± 1

---

isomer,energy
C/C=C1\C=CSC1(C)O,0
CC/C(=C\C=S)C(C)=O,6 ± 1
C/C=C(\CC=S)C(C)=O,8 ± 1
C/C=C(\C=C/S)C(C)=O,8 ± 1
C=C/C(=C\CS)C(C)=O,13 ± 1
CC(=O)C1=C[C@H](S)[C@H]1C,17 ± 1
C/C=C1\[C@H](C=S)[C@]1(C)O,38 ± 1

---

isomer,energy
CC1=N[C@]2(C)S[C@]2(C)C1,0
C=C1N=C(C)CC1(C)S,5 ± 1
C[C@H]1C[C@]2(C)SCC2=N1,15 ± 1
C=C(N=C(C)C)C(C)=S,20 ± 1

---

isomer,energy
CCN(OC)C(=N)N=N,0
CCN(OC)C1=NNN1,25 ± 1
CCN(OC)C1N=[NH+][N-]1,42 ± 1

---

isomer,energy
C/N=C(\Cl)C(C)O,0
C/C(O)=C(/Cl)CN,1 ± 1
C[C@H](O)[C@@]1(Cl)CN1,15 ± 1

---

isomer,energy
NCCC1CCCC(=S)O1,0
NCC/C=C/CCC(=O)S,5 ± 1
NC/C=C/CCCC(=O)S,6 ± 1
NCCC(=O)CCCC=S,10 ± 1
NCCC(=S)CCCC=O,12 ± 1
NCCC(O)CCC=C=S,25 ± 1
C=CC(CCN)OC(=C)S,32 ± 1

---

isomer,energy
C/N=C1\C[C@](N)(S)N[C@@]1(C)F,0
CC1=C(N(C)F)CC(N)(S)N1,48 ± 1
CC1=[NH+][C@](N)([S-])C[C@H]1N(C)F,60 ± 1
CC1=C(N(C)F)CC(N)([S-])[NH2+]1,69 ± 1

---

isomer,energy
C=C1[SiH2]CCC1=O,0
CC1=C(O)C=C[SiH2]1,5 ± 1
C=C1[SiH2]CC=C1O,6 ± 1
CC1=C(O)[C@H]2C[Si@@H]12,43 ± 1
C=C1[SiH-]CCC1=[OH+],50 ± 2
OC1=C2CC1C[SiH2]2,66 ± 1

---

isomer,energy
NCOC(F)CCl,0
NCOC(Cl)CF,5 ± 1
NCOCC(F)Cl,8 ± 1

---

isomer,energy
C=NC(OC(C)(C)O[SiH3])SC,0
C=NC([SiH3])(OC(C)(C)O)SC,26 ± 1
C=[N+](C)C([SiH3])([S-])OC(C)(C)O,36 ± 1